Computed reactant, transition state and product (gas phase, no zero-point energy; from a machine-learned potential, ±0.7 kcal/mol)

CC1=NC(CO)OCC1 → C=O.CC1CCOC=N1 (loss of formaldehyde)

Reactant (Å):
C -0.99 -1.90 1.34
C -0.61 -0.71 0.51
N 0.28 -0.84 -0.38
C 0.70 0.32 -1.15
C 2.21 0.30 -1.23
O 2.82 0.14 0.03
O 0.31 1.57 -0.62
C -1.07 1.57 -0.32
C -1.33 0.58 0.80
H -0.40 -2.76 1.05
H -0.83 -1.68 2.40
H -2.05 -2.12 1.22
H 0.28 0.20 -2.16
H 2.56 1.24 -1.64
H 2.50 -0.51 -1.91
H 2.45 -0.67 0.40
H -1.34 2.58 -0.04
H -1.65 1.29 -1.21
H -2.40 0.39 0.93
H -0.96 0.98 1.75

Transition state (Å), 54 kcal/mol above it:
C -0.77 -1.89 1.13
C -0.28 -0.65 0.42
N 0.03 -0.81 -0.90
C 0.43 0.27 -1.54
C 2.28 0.20 -0.72
O 2.13 0.04 0.54
O 0.02 1.54 -1.20
C -1.15 1.52 -0.37
C -0.91 0.67 0.86
H -0.22 -2.76 0.78
H -0.63 -1.79 2.21
H -1.83 -2.05 0.94
H 0.69 0.18 -2.58
H 2.44 1.21 -1.09
H 2.70 -0.62 -1.31
H 0.99 -0.46 0.72
H -1.35 2.56 -0.12
H -1.98 1.12 -0.94
H -1.86 0.49 1.37
H -0.25 1.20 1.56

Product (Å), at 14 kcal/mol:
C -1.19 -1.67 0.43
C -0.13 -0.57 0.43
N 0.45 -0.46 -0.91
C 0.11 0.51 -1.64
C 3.14 -0.20 -0.07
O 2.99 0.30 1.01
O -0.78 1.50 -1.40
C -1.51 1.40 -0.17
C -0.66 0.78 0.91
H -0.76 -2.59 0.04
H -1.54 -1.85 1.44
H -2.04 -1.40 -0.20
H 0.55 0.65 -2.62
H 3.31 0.41 -0.97
H 3.12 -1.29 -0.22
H 0.68 -0.88 1.09
H -1.81 2.41 0.07
H -2.40 0.80 -0.36
H -1.24 0.67 1.82
H 0.19 1.43 1.12

Changing bonds at start, saddle and product (Å; atoms numbered as listed): C4–C5 1.52, 2.02, 3.49; O6–H16 0.96, 1.26, 2.59; C2–H16 3.07, 1.32, 1.09


CC1=CC(F)(N=C=C=O)CC1 → CC1(C(=O)C#N)C=C(F)CC1 ([3,3] sigmatropic shift)

Reactant (Å):
C -1.38 -1.22 1.48
C -0.49 -0.25 0.78
C 0.84 -0.19 0.82
C 1.36 0.88 -0.08
F 2.35 1.62 0.53
N 1.97 0.38 -1.32
C 1.60 -0.61 -1.96
C 0.60 -1.64 -1.76
O 0.16 -2.62 -2.21
C 0.14 1.74 -0.39
C -1.06 0.83 -0.11
H -0.80 -1.95 2.05
H -2.05 -0.70 2.17
H -2.00 -1.75 0.77
H 1.50 -0.86 1.35
H 0.17 2.14 -1.41
H 0.16 2.57 0.31
H -1.46 0.38 -1.02
H -1.89 1.36 0.36

Transition state (Å), 8 kcal/mol above it:
C -1.24 -1.44 1.10
C -0.34 -0.43 0.44
C 0.89 -0.04 0.95
C 1.37 1.02 0.11
F 2.43 1.75 0.54
N 1.90 0.31 -1.22
C 1.35 -0.62 -1.78
C 0.22 -1.45 -1.19
O -0.30 -2.45 -1.47
C 0.16 1.83 -0.33
C -0.97 0.78 -0.27
H -0.66 -2.25 1.55
H -1.82 -0.95 1.88
H -1.93 -1.88 0.38
H 1.54 -0.64 1.57
H 0.30 2.26 -1.32
H 0.01 2.63 0.39
H -1.35 0.53 -1.26
H -1.82 1.14 0.32

Product (Å), at -41 kcal/mol:
C -1.28 -1.38 0.98
C -0.26 -0.56 0.20
C 0.89 -0.06 1.04
C 1.10 1.23 0.80
F 2.05 1.97 1.36
N 1.88 -0.11 -2.59
C 1.21 -0.70 -1.85
C 0.31 -1.42 -0.92
O 0.09 -2.59 -1.09
C 0.18 1.87 -0.19
C -0.86 0.75 -0.40
H -0.82 -2.28 1.39
H -1.66 -0.77 1.80
H -2.11 -1.68 0.35
H 1.47 -0.68 1.70
H 0.72 2.11 -1.11
H -0.26 2.79 0.20
H -1.15 0.64 -1.44
H -1.77 0.98 0.17

Changing bonds at start, saddle and product (Å; atoms numbered as listed): C4–N6 1.46, 1.59, 3.73; C2–C8 3.10, 2.00, 1.52